Computed reactions and their energies (gas phase, electronic energies; products apart; closed-shell steps only; ±2 kJ/mol)

product, reaction energy (kJ/mol)

Reactions of CCC(O)/C=C(/C)Cl
C=C.CC(Cl)/C=C\O	107  (loss of ethylene)
C=C=CC(O)CC.Cl	135  (loss of hydrogen chloride)
CCC=C=C(C)Cl.O	110  (loss of water)
CC[C@@H]1O[C@H]1[C@H](C)Cl	41
C=C(Cl)/C=C/CC.O	52  (loss of water)

Reactions of C=C(C)N/C(C)=C(/S)C(C)=O
C=C(C)/N=C(C)/C(S)=C(/C)O	20  ([1,5] hydrogen shift)

Reactions of C/C=N\C1(Cl)CC1=S
C=C1SC(C)N=C1Cl	-198  ([3,3] sigmatropic shift)
C=C(/N=C\C)C(=S)Cl	-100
C/C=N\C1=CC1=S.Cl	49  (loss of hydrogen chloride)
C=C/N=C1\CC1=S.Cl	101  (loss of hydrogen chloride)

Reactions of CCCCSC(C)(C)Br
Br.C=C(C)SCCCC	84  (loss of hydrogen bromide)
C=C(C)Br.CCCCS	104